Substituent effects on [R]CC(=O)SC with vinyl alcohol (addition), calculated (gas phase, electronic energies; relative to separate molecules; lowest routes found; ±0.7 kcal/mol)

R = chloro: C=CO.CSC(=O)CCl → CSC(O)(CCl)CC=O

barrier, kcal/mol
C=CO.CSC(=O)CN → CSC(O)(CN)CC=O: 20
C=CO.CSC(=O)CS → CSC(O)(CS)CC=O: 20
C=CO.CSC(=O)CF → CSC(O)(CF)CC=O: 22
C=CO.CSC(=O)CC(N)=O → CSC(O)(CC=O)CC(N)=O: 23
C=CO.CSC(C)=O → CSC(C)(O)CC=O: 23
C=CO.CSC(=O)CCl → CSC(O)(CCl)CC=O: 23
C=CO.CSC(=O)CC(F)F → CSC(O)(CC=O)CC(F)F: 24
C=CO.CSC(=O)CP(C)C → CSC(O)(CC=O)CP(C)C: 25
C=CO.CSC(=O)CCC(=O)O → CSC(O)(CC=O)CCC(=O)O: 25
C=CO.CSC(=O)CCN → CSC(O)(CC=O)CCN: 26
C=CO.CSC(=O)C[Si](C)(C)C → CSC(O)(CC=O)C[Si](C)(C)C: 26
C=CO.CSC(=O)CCO → CSC(O)(CC=O)CCO: 30